Isomers, calculated energies in kJ/mol (gas phase, electronic energies; best shapes found)

| isomer | energy |
|---|---|
| CCCC1(OC)N=CCO1 | 0 |
| CCC/C(=N\CC=O)OC | 8 ± 3 |
| C/N=C(\CC(C)C=O)OC | 9 ± 3 |
| CCC/C(=N\C=C\O)OC | 29 ± 3 |

| isomer | energy |
|---|---|
| C/C=C/N(C)C | 0 |
| C=CCN(C)C | 25 ± 2 |
| CN(C)C1CC1 | 43 ± 2 |
| [CH2-]/[N+](C)=C\CC | 114 ± 2 |
| C/[C-]=C/[NH+](C)C | 263 ± 2 |

| isomer | energy |
|---|---|
| OC1CCOC1 | 0 |
| COCCC=O | 36 ± 1 |
| COC/C=C\O | 59 ± 1 |
| COC/C=C/O | 71 ± 1 |

| isomer | energy |
|---|---|
| CC1(O)NCCC1=O | 0 |
| CC(=O)C(=O)CCN | 25 ± 2 |
| CC(=O)/C(O)=C/CN | 36 ± 2 |
| CC(=O)C(O)CC=N | 38 ± 2 |
| C=C(O)C(=O)CCN | 63 ± 2 |
| CC(=O)/C(O)=C\CN | 68 ± 2 |
| CC(=O)C1(O)CCN1 | 73 ± 2 |
| CC1(O)[NH2+]CC=C1[O-] | 133 ± 2 |

| isomer | energy |
|---|---|
| O=C(O)C[SiH3] | 0 |
| C=C(O)O[SiH3] | 22 ± 1 |
| OC(O)=C[SiH3] | 90 ± 1 |

| isomer | energy |
|---|---|
| CCB1CCC=NN1 | 0 |
| CCB1CCCN=N1 | 139 ± 2 |
| CC[N+]1=BCCC[N-]1 | 327 ± 9 |

| isomer | energy |
|---|---|
| CC(=O)CC(=O)Cc1ccc(F)cc1 | 0 |
| CC(=O)C/C(O)=C\c1ccc(F)cc1 | 32 ± 4 |
| C[C@]1(O)CC(=O)C=C2C=CC(F)=C[C@H]21 | 71 ± 4 |

| isomer | energy |
|---|---|
| C=C1C(NCC)=CCC1(C)C | 0 |
| C#C/C(CCC(C)C)=N\CC | 139 ± 3 |
| C#C/C(=C\CC(C)C)NCC | 149 ± 3 |
| C=C=C(/C=C\C(C)C)NCC | 163 ± 3 |

| isomer | energy |
|---|---|
| N#CCCC(=O)Br | 0 |
| N#CCC(=O)CBr | 37 ± 2 |
| N#CC/C=C(\O)Br | 80 ± 2 |
| N#CC/C=C(/O)Br | 83 ± 2 |
| N=C=CCC(=O)Br | 109 ± 2 |

| isomer | energy |
|---|---|
| C=C(C)[C@]1(NC)CC[C@@H](O)O1 | 0 |
| C=C(C)C(CC)(NC)OC=O | 3 ± 3 |
| C=C(C)/C(=N\C)OC(O)CC | 26 ± 3 |
| C=C(C)/C(CCC(O)O)=N/C | 27 ± 3 |
| C=C(C)C(O)(CCC=O)NC | 36 ± 3 |